Isomers, calculated energies in kcal/mol (gas phase, no zero-point energy; best shapes found; ±0.5 kcal/mol)

| isomer | energy |
|---|---|
| C[C@H]1S[C@@H]1[C@H]1CO1 | 0.0 |
| CC(S)/C=C1/CO1 | 12.0 |
| CC1(S)C=C1CO | 22.6 |